Calculated reaction energies (gas phase, no zero-point energy; relative to separate molecules; products apart, ions in contact; closed-shell steps only)

{"reactant": "C/C=C\\C1CO1", "reactions_kcal_mol": [{"product": "C=C/C=C\\CO", "reaction_energy": -11.4, "error": 0.2}, {"product": "C=[O+][CH-]/C=C\\C", "reaction_energy": 37.7, "error": 0.2, "type": "ring opening"}, {"product": "C/C=C\\C(C)=O", "reaction_energy": -29.1, "error": 0.2}, {"product": "C=C/C=C/OC", "reaction_energy": -7.3, "error": 0.2}, {"product": "CC=C=CCO", "reaction_energy": 0.2, "error": 0.2}]}

{"reactant": "C=CNN1C=C1.ClC=C=C1CN1", "reactions_kcal_mol": [{"product": "C=CNN1CC1/C(=C\\Cl)C1=NC1", "reaction_energy": -86.2, "error": 0.8, "type": "addition"}]}

{"reactant": "C/C=C/ON=O", "reactions_kcal_mol": [{"product": "CC(C=O)N=O", "reaction_energy": -12.4, "error": 0.4, "type": "[1,3] shift of a group"}, {"product": "CC=C=O.N=O", "reaction_energy": 13.0, "error": 2.0}, {"product": "C#CC.O=NO", "reaction_energy": 27.9, "error": 0.4}]}

{"reactant": "C/C=C/c1ccc(Cl)cc1", "reactions_kcal_mol": [{"product": "C[C@H]1C=C2C=CC(Cl)=C[C@@H]21", "reaction_energy": 44.3, "error": 0.7, "type": "ring closure (ring of 4)"}]}

{"reactant": "C/N=C1\\CC1=S.C=CNCO", "reactions_kcal_mol": [{"product": "C=C[NH+](CO)C1([S-])C/C1=N\\C", "reaction_energy": -3.9, "error": 0.8, "type": "addition"}, {"product": "C/N=C1\\C[C@]12C[C@H](NCO)S2", "reaction_energy": -33.9, "error": 0.8, "type": "[2+2] cycloaddition"}, {"product": "CN1C2=C(C2)SCC1NCO", "reaction_energy": -23.3, "error": 0.8, "type": "[4+2] cycloaddition"}, {"product": "C/C=[NH+]\\CO.C=NC1=C([S-])C1", "reaction_energy": 1.6, "error": 0.8, "type": "hydrogen transfer between molecules"}]}

{"reactant": "C[C@H]1[C@@H](Cl)[C@@H]1N(C)C#N", "reactions_kcal_mol": [{"product": "C=CC(Cl)CN(C)C#N", "reaction_energy": -4.3, "error": 0.6}, {"product": "C/C=C/C(Cl)N=C=NC", "reaction_energy": -3.0, "error": 0.6}, {"product": "CC1C=C1Cl.CN=C=N", "reaction_energy": 49.9, "error": 0.6}, {"product": "CC1=CC1Cl.CNC#N", "reaction_energy": 36.7, "error": 0.6}, {"product": "CC1C=C1N(C)C#N.Cl", "reaction_energy": 39.8, "error": 0.6, "type": "loss of hydrogen chloride"}]}

{"reactant": "CC(=O)CCC(=O)C1CCC1", "reactions_kcal_mol": [{"product": "CC1(O)CC=C(C2CCC2)O1", "reaction_energy": 7.7, "error": 0.5}, {"product": "C=C1CCC(O)(C2CCC2)O1", "reaction_energy": 9.9, "error": 0.4}, {"product": "C=C.C=CC(=O)CCC(C)=O", "reaction_energy": 22.8, "error": 0.4, "type": "retro-[2+2] cycloaddition"}, {"product": "C=C(O)CCC(=O)C1CCC1", "reaction_energy": 14.0, "error": 0.4, "type": "[1,3] hydrogen shift"}, {"product": "CC(=O)C/C=C(\\O)C1CCC1", "reaction_energy": 9.0, "error": 0.4, "type": "[1,3] hydrogen shift"}, {"product": "C1=CCC1.CC(=O)CCC=O", "reaction_energy": 35.9, "error": 0.4}]}

{"reactant": "NO.O=CCC(F)(F)F", "reactions_kcal_mol": [{"product": "NOC(O)CC(F)(F)F", "reaction_energy": -17.2, "error": 0.6, "type": "addition"}, {"product": "CC(F)(F)F.NOC=O", "reaction_energy": -16.4, "error": 0.6}, {"product": "NOC(=O)CC(F)(F)F.[H][H]", "reaction_energy": -3.1, "error": 0.6}]}

{"reactant": "CSC/C=C/c1ccc(C(F)(F)F)cc1", "reactions_kcal_mol": [{"product": "C=CCc1ccc(C(F)(F)F)cc1.C=S", "reaction_energy": 30.7, "error": 1.1}]}

{"reactant": "C=CCC(=O)c1ccc(C)cc1", "reactions_kcal_mol": [{"product": "C=C=C.CC1=CCC(=C=O)C=C1", "reaction_energy": 73.5, "error": 0.5}]}

{"reactant": "CC1OP(C)CO/C1=N/O", "reactions_kcal_mol": [{"product": "C.CP1COC(N=O)=CO1", "reaction_energy": 26.9, "error": 0.7, "type": "loss of methane"}]}

{"reactant": "CN(C)C(=O)C[SiH3]", "reactions_kcal_mol": [{"product": "C=C(O[SiH3])N(C)C", "reaction_energy": 2.8, "error": 0.5, "type": "[1,3] shift of a group"}, {"product": "CN(C)/C(O)=C/[SiH3]", "reaction_energy": 19.0, "error": 0.5, "type": "[1,3] hydrogen shift"}, {"product": "C[NH+](C)/C([O-])=C/[SiH3]", "reaction_energy": 32.4, "error": 0.5, "type": "[1,3] hydrogen shift"}, {"product": "C/N=C(\\C[SiH3])OC", "reaction_energy": 17.1, "error": 0.5, "type": "[1,3] shift of a group"}, {"product": "CN1CC1(O)C[SiH3]", "reaction_energy": 33.7, "error": 0.5}]}